Calculated barriers for different R in [R]C1=CC(=O)NC1=O with phosphaethene (addition) (gas phase, no zero-point energy; relative to separate molecules; lowest routes found; ±3 kJ/mol)

R = ethynyl: C#CC1=CC(=O)NC1=O.C=P → C#CC1=CC(OPC)=NC1=O

R,barrier / kJ/mol,reaction energy / kJ/mol
methylsulfinyl,95,-65
methoxy,102,-54
methoxycarbonyl,101,-62
fluoromethyl,105,-60
methylthio,100,-57
carboxymethyl,103,-63
propynyl,96,-63
difluoromethyl,96,-64
hydroxymethyl,98,-59
2-hydroxyethyl,104,-62
ethynyl,95,-64
ethyl,97,-60
4-pyridyl,97,-64
fluoro,98,-62